Easiest reactions found, calculated (gas phase, no zero-point energy; relative to separate molecules; ±2 kJ/mol)

{"reactant": "B.FC(F)(F)C1=CC1", "reactions_kj_mol": [{"product": "B/C=C(\\C)C(F)(F)F", "barrier": 31, "reaction_energy": -305}, {"product": "B/C(=C\\C)C(F)(F)F", "barrier": 36, "reaction_energy": -317}]}